Calculated reaction energies (gas phase, no zero-point energy; relative to the pair in contact; products in contact; from a machine-learned potential, ±3 kJ/mol)

reaction, reaction energy (kJ/mol)
C1=C(Cc2ccccc2)C1.[Br-]>>[CH2-]/C(=C/Br)Cc1ccccc1,67
C1=C(Cc2ccccc2)C1.[Br-]>>[CH-]=C(CBr)Cc1ccccc1,124
C1=C(Cc2ccccc2)C1.[Br-]>>BrC/C=[C-]/Cc1ccccc1,116
C1=C(Cc2ccccc2)C1.[Br-]>>BrCc1ccccc1.[C-]1=CC1,294
C1=C(Cc2ccccc2)C1.[Br-]>>BrC1=CC1.[CH2-]c1ccccc1,305